Computed activation energies (electronic energies, gas phase; closed-shell steps only; machine-learned potential)

C=C1N=C(BO)[C@@H](C)[C@@H](C)S1

| product | barrier (kJ/mol) | kind |
|---|---|---|
| C=CC(C)/C(BO)=N\C(C)=S | 241 ± 3 |  |
| C=C1[N-]C(BO)=C(C)C(C)[SH+]1 | 252 ± 3 | hydrogen shift |
| CC1=NC(BO)=C(C)C(C)S1 | 253 ± 3 | [1,5] hydrogen shift |
| CC1=N[C@@]2(BO)C[C@H]2[C@@H](C)S1 | 324 ± 9 |  |
| C=C/N=C(/BO)C(C)C(C)=S | 371 ± 9 |  |